Computed reactant, transition state and product (electronic energies, gas phase; ±0.8 kcal/mol)

CC#C/C(C)=C(/N)C(C)(C)O → CC1=C2[C@@H](C)[C@]2(N)C(C)(C)O1

Start (Å)
C -3.4 -0.2 -1.9
C -2.3 -0.5 -1.0
C -1.4 -0.7 -0.3
C -0.4 -1.1 0.7
C -0.5 -2.4 1.4
C 0.7 -0.3 0.8
N 1.8 -0.7 1.6
C 1.0 1.0 0.1
C 1.4 0.7 -1.4
C 2.0 1.9 0.7
O -0.2 1.8 0.0
H -3.0 0.2 -2.9
H -4.1 0.6 -1.5
H -4.0 -1.1 -2.1
H -0.4 -2.2 2.5
H -1.5 -2.8 1.3
H 0.2 -3.1 1.1
H 1.6 -1.5 2.2
H 2.3 0.0 2.1
H 0.6 0.1 -1.9
H 2.3 0.1 -1.4
H 1.6 1.6 -1.9
H 2.0 2.8 0.2
H 1.7 2.1 1.8
H 3.0 1.5 0.7
H -0.9 1.3 -0.3

Saddle point (Å), 78.0 kcal/mol above the start
C -2.2 0.7 -2.1
C -1.6 0.1 -0.9
C -1.6 -1.1 -0.3
C -0.6 -1.1 0.9
C -0.9 -2.1 2.0
C 0.6 -0.6 0.7
N 1.8 -1.0 1.3
C 0.7 0.7 -0.2
C 1.2 0.4 -1.6
C 1.4 1.8 0.5
O -0.7 1.1 -0.2
H -1.5 1.0 -2.8
H -2.8 1.5 -1.8
H -2.9 -0.1 -2.5
H -0.4 -1.8 2.9
H -2.0 -2.1 2.2
H -0.6 -3.1 1.7
H 1.7 -1.8 1.9
H 2.5 -0.4 1.5
H 0.6 -0.4 -2.0
H 2.2 0.0 -1.5
H 1.1 1.2 -2.2
H 1.3 2.7 -0.1
H 1.1 2.0 1.5
H 2.5 1.6 0.5
H -0.9 0.3 0.9

Product (Å), 21.9 kcal/mol from the start
C -2.5 0.7 -1.6
C -1.2 0.3 -1.1
C -0.9 -0.8 -0.3
C -0.6 -0.9 1.2
C -0.6 -2.2 1.9
C 0.5 -0.6 0.2
N 1.5 -1.6 -0.2
C 0.8 0.8 -0.3
C 2.2 1.0 -1.0
C 0.6 1.9 0.7
O -0.2 1.1 -1.4
H -2.5 0.6 -2.7
H -2.8 1.7 -1.4
H -3.3 0.0 -1.3
H 0.1 -2.2 2.7
H -1.6 -2.4 2.3
H -0.3 -3.0 1.2
H 1.8 -2.1 0.7
H 1.1 -2.3 -0.8
H 2.3 0.2 -1.7
H 3.0 0.8 -0.2
H 2.3 2.0 -1.4
H 0.7 2.9 0.3
H -0.4 1.8 1.1
H 1.3 1.8 1.6
H -1.0 -0.1 1.8

Bond lengths, start to saddle to product (Å; atoms in order): O11–H26 0.96, 1.29, 3.45; C2–O11 3.32, 1.53, 1.36; C3–C6 2.43, 2.48, 1.49; C4–H26 2.61, 1.48, 1.08